Lowest calculated barriers found (electronic energies, gas phase; products apart; ±2 kJ/mol)

C=C[C@H]1[O+]=C[C@@]12[BH2-]C2

| product | barrier (kJ/mol) | reaction energy (kJ/mol) | kind |
|---|---|---|---|
| BC/C(C=O)=C\C=C | 84 | -114 |  |
| CC1[BH-]2CC23C=[O+]C13 | 248 | -43 |  |
| BCC#C.C=CC=O | 323 | 68 |  |